Calculated reaction energies (electronic energies, gas phase; products apart; closed-shell steps only; from a machine-learned potential, ±0.8 kcal/mol)

C=C[C@@]1(C)CC[C@@]1(C)CN
* C[C@H]1NC[C@]2(C)CC[C@]12C, ΔE -16 kcal/mol
* C=C(CN)CC/C(C)=C/C, ΔE -4 kcal/mol
* C[C@@]12CCNC[C@]1(C)CC2, ΔE -15 kcal/mol
C=C(OC(C)(N)P)/C(C)=C\N
* C/C(C=N)=C(/C)OC(C)(N)P, ΔE 0 kcal/mol  ([1,5] hydrogen shift)
* CC(=N)P.CC(=O)/C(C)=C\N, ΔE -8 kcal/mol
* C=C(O)/C(C)=C\N.CC(N)=P, ΔE 4 kcal/mol
* C=C1O[C@@](C)(N)P[C@@]1(C)CN, ΔE -19 kcal/mol
* C/C(=C/N)[C@@H]1CN[C@](C)(P)O1, ΔE -9 kcal/mol